Computed reactions, easiest found (electronic energies, gas phase; products apart; from a machine-learned potential)

reaction, barrier, reaction energy (kcal/mol)
C=C(C)[SiH2][BH2-][NH+]1C2SNC21C>>C=C(C)[SiH2]BNC1(C)CSN1,44.8 ± 0.8,-46.6 ± 0.8
C=C(C)[SiH2][BH2-][NH+]1C2SNC21C>>BNC([SiH2]C(=C)C)SN[C]C,53.2 ± 2.1,-13.0 ± 0.8
C/C=C(\C)N(C)CO>>C/C=C(\C)NC.C=O,42.0 ± 0.6,17.3 ± 0.6
C/C=C(\C)N(C)CO>>C=O.CC/C(C)=N\C,42.5 ± 0.6,14.4 ± 0.6
CBC(C)(O)C=O>>CBO/C=C(\C)O,12.3 ± 0.5,-25.5 ± 0.5
CBC(C)(O)C=O>>CB(C)C(O)C=O,26.7 ± 0.5,-10.4 ± 0.5
CBC(C)(O)C=O>>BC.C=C(O)C=O,27.2 ± 0.6,26.5 ± 0.5
CBC(C)(O)C=O>>CB1OCC1(C)O,37.1 ± 0.5,-26.5 ± 0.5
CBC(C)(O)C=O>>C=C(BC)C=O.O,71.2 ± 0.5,10.2 ± 0.5
C[C@@H]1OCC[C@@H]2CB21>>C=C1BC(C)OCC1,48.1 ± 0.6,-22.0 ± 0.6
C=NCC(O)O>>OC1CNCO1,43.8 ± 0.4,-6.6 ± 0.4
C=NCC(O)O>>C=NC.O=CO,47.4 ± 0.4,3.7 ± 0.4
C=NCC(O)O>>C=NCC=O.O,48.0 ± 0.4,13.9 ± 0.4
C=NCC(O)O>>C=N/C=C\O.O,64.3 ± 0.5,12.8 ± 0.4
C=NCC(O)O>>C=NCC(=O)O.[H][H],82.7 ± 0.4,11.8 ± 0.4
C=CC(Cl)(N[SiH3])C(=O)CC>>C=C/C(=N\[SiH3])C(=O)CC.Cl,24.6 ± 0.7,18.6 ± 0.7
C=CC(Cl)(N[SiH3])C(=O)CC>>C/C=C(\Cl)N[SiH3].CC=C=O,69.7 ± 0.7,27.2 ± 0.7
C=CC(Cl)(N[SiH3])C(=O)CC>>C/C=C1\OCCC1(Cl)N[SiH3],71.3 ± 2.1,0.9 ± 0.7
C=CC(Cl)(N[SiH3])C(=O)CC>>C#C.CC/C(O)=C(/Cl)N[SiH3],80.0 ± 0.7,52.9 ± 0.7
C=CC(Cl)(N[SiH3])C(=O)CC>>C=C=C(N[SiH3])C(=O)CC.Cl,83.2 ± 0.7,23.7 ± 0.7